[R]C1=CC1 with 2-methoxybutadiene ([4+2] cycloaddition): calculated barriers against R (gas phase, electronic energies; relative to separate molecules; lowest routes found)

R = propynyl: C=CC(=C)OC.CC#CC1=CC1 → CC#C[C@@]12CC=C(OC)C[C@@H]1C2

| R | barrier (kcal/mol) | reaction energy (kcal/mol) |
|---|---|---|
| trifluoromethoxy | 15.6 ± 1.0 | -75.2 ± 1.0 |
| chloromethyl | 18.6 ± 0.8 | -68.2 ± 0.8 |
| formyl | 8.3 ± 0.5 | -74.6 ± 0.4 |
| silyl | 14.2 ± 0.7 | -65.1 ± 0.7 |
| propynyl | 16.4 ± 0.5 | -68.0 ± 0.5 |
| fluoro | 17.5 ± 0.7 | -77.2 ± 0.7 |
| H | 13.5 ± 0.4 | -70.9 ± 0.4 |
| fluoromethyl | 13.7 ± 0.8 | -72.2 ± 0.8 |
| methoxymethyl | 19.1 ± 0.5 | -71.2 ± 0.5 |
| dimethylamino | 18.1 ± 0.8 | -65.2 ± 0.8 |
| cyclopropyl | 21.9 ± 0.5 | -67.3 ± 0.5 |
| methylthio | 15.2 ± 0.8 | -67.5 ± 0.8 |
| amino | 18.7 ± 0.7 | -66.0 ± 0.7 |